Computed reactions, easiest found (gas phase, electronic energies; reactants and products apart; machine-learned potential)

CNC(N)CC(=N)Cl

| product | barrier (kcal/mol) | reaction energy (kcal/mol) |
|---|---|---|
| C=C(N)Cl.CNC=N | 40.8 ± 0.6 | +16.6 ± 0.6 |
| C/N=C/N.C=C(N)Cl | 41.8 ± 0.6 | +16.9 ± 0.6 |
| CN.N=CCC(=N)Cl | 54.6 ± 0.6 | +18.3 ± 0.6 |
| CN/C=C/C(=N)Cl.N | 60.5 ± 0.6 | +10.0 ± 0.6 |


C#CSC(F)=S.C[C@H]1SS[C@H]1S

| product | barrier (kcal/mol) | reaction energy (kcal/mol) |
|---|---|---|
| C#CS.C[C@H]1SS[C@H]1SC(F)=S | 37.8 ± 0.8 | -0.7 ± 0.8 |
| C[C@H]1SS[C@H]1SC[C]SC(F)=S | 41.0 ± 2.2 | +10.0 ± 0.8 |
| C=C(SC(F)=S)S[C@@H]1SS[C@@H]1C | 42.8 ± 2.2 | -38.4 ± 0.8 |